Calculated barriers (electronic energies, gas phase; closed-shell steps only; from a machine-learned potential)

From CC#CB(O)O

| product | barrier (kcal/mol) | kind |
|---|---|---|
| OB(O)C1=CC1 | 69.6 ± 0.4 |  |
| C#CC.O=BO | 69.8 ± 0.4 |  |

* * *

From NC(=O)CC#Cc1ccncc1

| product | barrier (kcal/mol) | kind |
|---|---|---|
| N=C(O)CC#Cc1ccncc1 | 47.0 ± 0.8 | [1,3] hydrogen shift |
| CC#Cc1ccncc1.N=C=O | 85.7 ± 0.8 | loss of isocyanic acid |
| O=C1CC#C[C@H]2C=CN=C[C@@H]2N1 | 119.2 ± 0.8 |  |

* * *

From CC#CO

| product | barrier (kcal/mol) | kind |
|---|---|---|
| CC=C=O | 61.2 ± 0.2 |  |
| C=C[C]O | 77.0 ± 0.2 | [1,2] hydrogen shift |
| C=C=C=O.[H][H] | 85.4 ± 0.2 | loss of hydrogen |